Lowest calculated barriers found (gas phase, no zero-point energy; reactants and products apart; closed-shell steps only; from a machine-learned potential)

Reactions of C=C1CON(C)CC1C

| product | barrier (kcal/mol) | reaction energy (kcal/mol) | kind |
|---|---|---|---|
| C=C(C=O)C(C)CNC | 59.3 ± 2.1 | -28.5 ± 0.6 |  |
| C=NCC(C)C(=C)CO | 62.0 ± 0.6 | -19.7 ± 0.7 |  |
| C=C1CO[C@@H](NC)[C@H]1C | 84.1 ± 0.6 | -30.1 ± 0.6 |  |
| C[C@@H]1CN2C[C@]1(C)CO2 | 93.1 ± 0.6 | -10.0 ± 0.6 |  |

---

Reactions of C=C(C)C(=O)CC(=O)S(C)(=O)=O

| product | barrier (kcal/mol) | reaction energy (kcal/mol) | kind |
|---|---|---|---|
| C=C1CC(O)(S(C)(=O)=O)CC1=O | 46.5 ± 0.9 | -11.7 ± 0.8 |  |
| CC1(C)OC(S(C)(=O)=O)=CC1=O | 62.6 ± 0.8 | -7.6 ± 0.8 |  |
| C=C(C)C(=O)CC(=O)S(=C)(=O)O | 63.4 ± 0.8 | 45.1 ± 0.8 | [1,3] hydrogen shift |
| C=C(C)C(=O)CC1(O)CS1(=O)=O | 64.2 ± 0.8 | 24.7 ± 0.8 |  |
| C=C1COC(S(C)(=O)=O)CC1=O | 64.4 ± 0.9 | 1.7 ± 0.8 |  |
| C=C(C)C(=O)CC1(O)OS1(=C)=O | 64.8 ± 0.8 | 64.3 ± 0.8 |  |
| C=S1(=O)OCC(C)C(=O)CC1=O | 73.5 ± 0.8 | 42.3 ± 0.8 |  |

---

Reactions of C=C(C)CC(=C)O[SiH3]

| product | barrier (kcal/mol) | reaction energy (kcal/mol) | kind |
|---|---|---|---|
| C=C1CC(C)C[SiH2]O1 | 47.5 ± 0.6 | -26.5 ± 0.6 |  |
| C#CC.C=C(C)O[SiH3] | 71.2 ± 0.6 | 34.8 ± 0.6 |  |
| C=C1CCC(O[SiH3])C1 | 74.2 ± 2.1 | -10.9 ± 0.6 |  |
| C#CCC(=C)C.O[SiH3] | 82.4 ± 0.6 | 30.7 ± 0.6 |  |

---

Reactions of CPCC(F)=C(O)O

| product | barrier (kcal/mol) | reaction energy (kcal/mol) | kind |
|---|---|---|---|
| C=C(F)C(=O)O.CP | 46.2 ± 0.6 | 1.2 ± 0.6 |  |
| CPCC(F)=C=O.O | 50.6 ± 0.6 | 24.3 ± 0.6 | loss of water |
| CP/C=C(/F)C(=O)O.[H][H] | 60.4 ± 0.6 | 9.7 ± 0.6 | loss of hydrogen |

---

Reactions of CN1NCC1=O.CNSC=C=O

| product | barrier (kcal/mol) | reaction energy (kcal/mol) | kind |
|---|---|---|---|
| CNS/C=C(\O)N1CC(=O)N1C | 21.5 ± 0.8 | -17.8 ± 0.8 | addition |
| CNSCC(=O)OC1=CNN1C | 42.6 ± 0.9 | -3.5 ± 0.8 | addition |
| CNN(C)C(=O)N(C)SC=C=O | 70.2 ± 0.8 | -28.1 ± 0.8 |  |

---

Reactions of C[C@@H]1CN(C)C[C@]1(C)S

| product | barrier (kcal/mol) | reaction energy (kcal/mol) | kind |
|---|---|---|---|
| CCCN(C)CC(C)=S | 69.8 ± 0.7 | 14.6 ± 0.6 |  |
| CC(=S)C(C)CN(C)C | 76.5 ± 0.6 | 13.6 ± 0.6 |  |

---

Reactions of CS(=O)(=O)C(=O)CC=O

| product | barrier (kcal/mol) | reaction energy (kcal/mol) | kind |
|---|---|---|---|
| CS(=O)O.O=C=CC=O | 37.2 ± 0.7 | 17.9 ± 0.6 |  |
| C=C(O)S(C)(=O)=O.[C-]#[O+] | 40.3 ± 0.6 | 4.7 ± 0.6 | loss of carbon monoxide |
| C=S1(=O)OC(O)CC1=O | 50.1 ± 0.6 | 41.2 ± 0.6 |  |
| CS(=O)(=O)C(=O)/C=C/O | 59.1 ± 0.6 | 0.2 ± 0.6 | [1,3] hydrogen shift |
| C=S1(=O)OC1(O)CC=O | 62.1 ± 0.6 | 61.4 ± 0.6 |  |
| C=S(=O)(O)C(=O)CC=O | 63.2 ± 0.6 | 43.3 ± 0.6 | [1,3] hydrogen shift |
| CS(=O)(=O)/C(O)=C/C=O | 66.7 ± 0.6 | -2.1 ± 0.6 | [1,3] hydrogen shift |
| COC1(CC=O)OS1=O | 73.0 ± 0.6 | 21.6 ± 0.6 |  |

---

Reactions of CS(=O)C(=O)CC(=O)CN

| product | barrier (kcal/mol) | reaction energy (kcal/mol) | kind |
|---|---|---|---|
| CS(=O)C(=O)C/C([O-])=C\[NH3+] | 48.9 ± 0.7 | 31.7 ± 0.7 |  |
| CS(=O)C(=O)/C=C(/O)CN | 58.3 ± 0.7 | 0.9 ± 0.7 | [1,3] hydrogen shift |
| CS(=O)C1(O)C/C(=C/N)O1 | 64.7 ± 0.7 | 21.0 ± 0.7 |  |